Computed reactions, easiest found (gas phase, electronic energies; relative to the pair in contact; ±1.4 kcal/mol)

C=[N+]([O-])[O-].COC(=O)/C=C/c1ccc(C(F)(F)F)cc1
- COC([O-])(/C=C/c1ccc(C(F)(F)F)cc1)C[N+](=O)[O-]: barrier 9.3 kcal/mol   ΔE = +0.6 kcal/mol  (addition)